CS(=O)CN=C=O with 10 partners: lowest computed barriers found (electronic energies, gas phase; relative to separate molecules; products apart, ions in contact; closed-shell steps only; ±0.7 kcal/mol)

| partner | products | barrier (kcal/mol) | reaction energy (kcal/mol) |
|---|---|---|---|
| hydrogen chloride | CS(=O)CNC(=O)Cl | 21.4 | -15.7 |
| formonitrile oxide | CS(=O)(=CN=O)CN=C=O | 22.1 | 8.9 |
| silane | C[SH+]CN=C=O.[O-][SiH3] | 24.7 | -6.2 |
| hydrogen bromide | CS(=O)C/N=C(/O)Br | 28.1 | 1.9 |
| N,N-dimethylvinylamine | CN(C)CCC(=O)/N=C\S(C)=O | 29.1 | -4.4 |
| methanethiol | C=NC(=O)SC.CSO | 31.5 | 5.1 |
| hydrogen fluoride | CS(=O)CNC(=O)F | 31.6 | -18.0 |
| vinyl alcohol | CS(=O)CNC(=O)CC=O | 33.7 | -27.2 |
| formic acid | [CH2-][S+](CN=C=O)OC(O)O | 42.9 | 26.9 |
| isoprene | C/C=C(/C)CCS(=O)CN=C=O | 56.4 | -21.3 |